Isomers, calculated energies in kJ/mol (gas phase, electronic energies; best shapes found; ±3 kJ/mol)

CC(=O)NCC(=O)CBr < CC1=NCC(O)(CBr)O1 < CC(=O)N/C=C(/O)CBr < C/C(O)=N\CC(=O)CBr < C=C1NCC(O)(CBr)O1
0, 24, 40, 58, 85

COOCC(=O)CCN < COOC/C(O)=C\CN < COOCC1(O)CCN1
0, 41, 47

C=C/C(=C/Cl)CO < CC1OC/C1=C\Cl < C[C@]12OC[C@H]1[C@@H]2Cl
0, 46, 89

O=C(CN[N+](=O)[O-])C[N+](=O)[O-] < O=NOCC(=O)CN[N+](=O)[O-] < O=C(C/N=[N+](\[O-])O)C[N+](=O)[O-] < O=C(/C=[N+](/[O-])O)CN[N+](=O)[O-] < C=[N+]([O-])OC(=O)CN[N+](=O)[O-] < O=[N+]1NCC([O-])([N+](=O)[O-])CO1 < N=[N+]([O-])OC1([O-])CO[N+](=O)C1
0, 3, 35, 41, 42, 223, 257